[R]CC=O with cyclopentadiene (addition): computed barriers for 6 substituents R (gas phase, no zero-point energy; relative to separate molecules; lowest routes found)

R = methoxymethyl: C1=CCC=C1.COCCC=O → COCCC(=O)C1C=CCC1

R,barrier / kcal/mol,reaction energy / kcal/mol
chloromethyl,34.6 ± 0.7,-25.4 ± 0.7
ethyl,42.0 ± 0.4,-25.2 ± 0.4
methoxymethyl,34.6 ± 0.5,-24.5 ± 0.4
acetoxy,36.8 ± 0.5,-26.2 ± 0.5
hydroxy,35.9 ± 0.4,-26.0 ± 0.4
H,36.4 ± 0.4,-25.1 ± 0.3